Loss of chloromethane: 4 computed examples (electronic energies, gas phase; closed-shell steps only)

barrier in kcal/mol
NCC(S)CCl | CCl.NCC=S | 87.7 ± 0.4
CP(C)[C@@H]1N[C@H]1CCl | CCl.CP(C)C1C=N1 | 99.1 ± 2.1
C/[O+]=C(\O)CCl | CCl.C[O+]=C=O | 86.7 ± 0.4
O=C(O)[C@@H]1N[C@H]1CCl | CCl.O=C(O)C1C=N1 | 112.1 ± 0.6